Calculated barriers for different R in [R]C1C=CCC1 with hydroxylamine (addition) (gas phase, electronic energies; relative to separate molecules; closed-shell steps only; lowest routes found; from a machine-learned potential, ±0.7 kcal/mol)

R = methylthio: CSC1C=CCC1.NO → CS[C@H]1CC[C@H](ON)C1

barrier, kcal/mol
ClC1C=CCC1.NO → NO[C@H]1CC[C@H](Cl)C1: 46.9
CSC1C=CCC1.NO → CS[C@H]1CC[C@H](ON)C1: 56.4
FC1C=CCC1.NO → NO[C@H]1CC[C@H](F)C1: 49.3
C1=CC(C2CC2)CC1.NO → NO[C@H]1CC[C@H](C2CC2)C1: 52.8
C1=CC(Oc2ccccc2)CC1.NO → NO[C@H]1CC[C@H](Oc2ccccc2)C1: 46.2
N#CCC1C=CCC1.NO → N#CC[C@H]1CC[C@H](ON)C1: 48.4
CN(C)C1C=CCC1.NO → CN(C)[C@H]1CC[C@H](ON)C1: 55.2